Computed reactions, easiest found (gas phase, electronic energies; products apart; from a machine-learned potential)

reaction, barrier, reaction energy (kJ/mol)
C[C@@](O)(C1=N[C@@H](O)C1)[C@@H](F)S>>C=C(/N=C/O)[C@@](C)(O)[C@@H](F)S,113 ± 3,-55 ± 3
C[C@@](O)(C1=N[C@@H](O)C1)[C@@H](F)S>>C[C@@](O)(C(=N)CC=O)[C@@H](F)S,252 ± 3,-53 ± 3
C[C@@](O)(C1=N[C@@H](O)C1)[C@@H](F)S>>C=CO.C[C@@](O)(C#N)[C@@H](F)S,260 ± 3,31 ± 3
C[C@@]12CC[C@]1(C)O2>>CC1=[O+][C-](C)CC1,203 ± 8,86 ± 1
C[C@@]12CC[C@]1(C)O2>>C=C1CCC1(C)O,255 ± 1,-34 ± 1
C[C@@]12CC[C@]1(C)O2>>CC1=CCC1(C)O,268 ± 1,-34 ± 1
C[C@@]12CC[C@]1(C)O2>>C=C1OC1(C)CC,426 ± 1,10 ± 1